Loss of hydrogen bromide, calculated (gas phase, electronic energies; products apart; closed-shell steps only)

(barrier, reaction energy; eV)
- C=C1ON[C@H](Br)[C@H]1CC → Br.C=C1ON=CC1CC: 1.05 ± 0.03, 0.28 ± 0.03
- CNC#CCBr → Br.C=C=C=NC: 1.59 ± 0.02, 0.86 ± 0.02
- CO[C@H]1NC[C@@H](Br)S1 → Br.COC1NC=CS1: 1.88 ± 0.02, 0.65 ± 0.02
- CCC1=C=C(C)CCC1Br → Br.CCC1=C=C(C)CC=C1: 1.92 ± 0.09, 0.91 ± 0.03
- N/C(Br)=C/Cl → Br.N=C=CCl: 1.95 ± 0.02, 1.13 ± 0.02
- C=C=C(CBr)C(C)(F)Br → Br.C=C=C(CBr)C(=C)F: 1.99 ± 0.03, 0.83 ± 0.03
- COC[C@H]1CP[C@]1(F)Br → Br.COCC1CP=C1F: 1.99 ± 0.03, 0.69 ± 0.03
- C=C=C(CBr)C(C)(F)Br → Br.C#CC(=C)C(C)(F)Br: 2.03 ± 0.03, 0.92 ± 0.03
- C=C=CC(Br)COCC → Br.C#C/C=C\COCC: 2.12 ± 0.03, 0.87 ± 0.03
- C[C@H](Br)[C@@]1(C)CS[C@H]1C → Br.C=C[C@@]1(C)CS[C@H]1C: 2.36 ± 0.03, 1.02 ± 0.03
- CC/C(Br)=C(\C)C(C)C → Br.CC=C=C(C)C(C)C: 2.66 ± 0.03, 1.32 ± 0.03
- CC(NN)C(Br)=C=O → Br.CC(=C=C=O)NN: 2.71 ± 0.02, 0.37 ± 0.03